Loss of hydrogen chloride, calculated (electronic energies, gas phase; products apart; closed-shell steps only; ±3 kJ/mol)

(barrier, reaction energy; kJ/mol)
- CCC(=O)C(C)(Cl)CNN → CCC(=O)/C(C)=C/NN.Cl: 239, 49
- CC[C@](Cl)(CN)[C@H](C)O → CC/C(CN)=C(/C)O.Cl: 211, 83
- O[C@H]1NCC[C@@]1(F)Cl → Cl.OC1NCC=C1F: 229, 88
- C=C(Cl)CSC(C)(O)O → C=C=CSC(C)(O)O.Cl: 275, 128